Lowest calculated barriers found (gas phase, no zero-point energy; products apart; closed-shell steps only; machine-learned potential)

reaction, barrier, reaction energy (kcal/mol)
CC[C@@H](SOC)[C@@H](C)N >> CC/C=C(\C)N.COS  54 ± 1  22 ± 1
CC[C@@H](SOC)[C@@H](C)N >> CCC(=S)C(C)N.CO  57 ± 1  2 ± 1
CC[C@@H](SOC)[C@@H](C)N >> C/C=C(\CC)SOC.N  65 ± 1  12 ± 1
CC[C@@H](SOC)[C@@H](C)N >> C=CC(CC)SOC.N  71 ± 1  17 ± 1
C[Si@@H](N)/C=C(\F)[C@](C)(N)CN >> C[Si@@H](N)C[C@]1(F)NC[C@@]1(C)N  68 ± 1  -2 ± 1
C[Si@@H](N)/C=C(\F)[C@](C)(N)CN >> C=C(CN)/C(F)=C/[SiH](C)N.N  76 ± 1  16 ± 1
C[Si@@H](N)/C=C(\F)[C@](C)(N)CN >> C=C(F)C(C)(N)CN.C[SiH]=N  78 ± 1  54 ± 1
C[Si@@H](N)/C=C(\F)[C@](C)(N)CN >> C=C(F)C(C)(N)CN.C=[SiH]N  87 ± 1  55 ± 1
C[Si@@H](N)/C=C(\F)[C@](C)(N)CN >> C=N.C[C@H](N)/C(F)=C/[Si@@H](C)N  97 ± 1  24 ± 1
C[C@@]12N=C[C@@H]1CO2 >> CC1=NC=CCO1  26 ± 1  -37 ± 1
C[C@@]12N=C[C@@H]1CO2 >> CC1=NCC1C=O  57 ± 1  -20 ± 1
C[C@@]12N=C[C@@H]1CO2 >> C=C1N=CC1CO  63 ± 1  -5 ± 1
C/C=C1/NS1 >> CC1SC1=N  22 ± 2  -23 ± 1
C/C=C1/NS1 >> CC=C=[NH+][S-]  31 ± 1  13 ± 1
C/C=C1/NS1 >> CC=C=NS  57 ± 2  -6 ± 1
C/C=C1/NS1 >> C[C@@H]1[C@@H]2SN12  69 ± 1  12 ± 1